Calculated barriers (electronic energies, gas phase; relative to separate molecules; closed-shell steps only; machine-learned potential)

Reactant: NSC1(P)C=COC1
Product: N[S-].PC1=CC=[O+]C1
Barrier: 187 ± 9 kJ/mol

Reactant: NSC1(P)C=COC1
Product: NSc1ccoc1.P
Barrier: 229 ± 9 kJ/mol

Reactant: NSC1(P)C=COC1
Product: NS.P=C1C=COC1
Barrier: 235 ± 2 kJ/mol

Reactant: NSC1(P)C=COC1
Product: NS/C(=C/C=O)CP
Barrier: 247 ± 2 kJ/mol

Reactant: NSC1(P)C=COC1
Product: NS[C@@]12COC[C@@H]1P2
Barrier: 291 ± 9 kJ/mol


Reactant: CCN(S)N[C@@H](F)[C@](C)(O)F
Product: CCN([S-])[NH2+][C@@H](F)[C@](C)(O)F
Barrier: 158 ± 3 kJ/mol

Reactant: CCN(S)N[C@@H](F)[C@](C)(O)F
Product: CCN(S)NC(F)C(C)=O.F
Barrier: 198 ± 3 kJ/mol

Reactant: CCN(S)N[C@@H](F)[C@](C)(O)F
Product: CCN(S)/N=C\C(C)(O)F.F
Barrier: 209 ± 3 kJ/mol

Reactant: CCN(S)N[C@@H](F)[C@](C)(O)F
Product: CCN(S)/N=C/C(C)(O)F.F
Barrier: 232 ± 3 kJ/mol

Reactant: CCN(S)N[C@@H](F)[C@](C)(O)F
Product: C=C(O)C(F)NN(S)CC.F
Barrier: 276 ± 3 kJ/mol

Reactant: CCN(S)N[C@@H](F)[C@](C)(O)F
Product: CCN(S)N/C(F)=C(\C)O.F
Barrier: 291 ± 3 kJ/mol


Reactant: COC1=C(F)OC(Cl)C1
Product: COc1ccoc1F.Cl
Barrier: 179 ± 3 kJ/mol

Reactant: COC1=C(F)OC(Cl)C1
Product: CO[C@@]1(C(=O)F)C[C@H]1Cl
Barrier: 196 ± 9 kJ/mol

Reactant: COC1=C(F)OC(Cl)C1
Product: CO[C@@]1(C(=O)F)C[C@@H]1Cl
Barrier: 198 ± 9 kJ/mol

Reactant: COC1=C(F)OC(Cl)C1
Product: CO/C(CC=O)=C(\F)Cl
Barrier: 295 ± 3 kJ/mol


Reactant: C=C(Br)C(O)F.C[Si]1(C)CC1
Product: C=C(CC[Si](C)(C)Br)C(O)F
Barrier: 239 ± 3 kJ/mol


Reactant: CC(C)CCl.[CH2-][S+](C)C
Product: CC(C)CC[S+](C)C.[Cl-]
Barrier: 221 ± 3 kJ/mol


Reactant: C=C(S)C(N)S
Product: C=C(S)C([NH3+])[S-]
Barrier: 118 ± 2 kJ/mol

Reactant: C=C(S)C(N)S
Product: N/C=C(\S)CS
Barrier: 152 ± 2 kJ/mol

Reactant: C=C(S)C(N)S
Product: C=C(S)C=N.S
Barrier: 193 ± 2 kJ/mol

Reactant: C=C(S)C(N)S
Product: C[C@@]1(S)S[C@H]1N
Barrier: 194 ± 2 kJ/mol

Reactant: C=C(S)C(N)S
Product: CC(=S)C(N)S
Barrier: 238 ± 2 kJ/mol

Reactant: C=C(S)C(N)S
Product: C[C@@]1(S)N[C@@H]1S
Barrier: 299 ± 2 kJ/mol

Reactant: C=C(S)C(N)S
Product: C#CC(N)S.S
Barrier: 359 ± 2 kJ/mol


Reactant: C[C@@](O)(CCO)[C@@H](F)S
Product: CC(O)(C=S)CCO.F
Barrier: 198 ± 3 kJ/mol

Reactant: C[C@@](O)(CCO)[C@@H](F)S
Product: C=C[C@@](C)(O)[C@@H](F)S.O
Barrier: 298 ± 3 kJ/mol

Reactant: C[C@@](O)(CCO)[C@@H](F)S
Product: C/C(CCO)=C(/F)S.O
Barrier: 304 ± 3 kJ/mol

Reactant: C[C@@](O)(CCO)[C@@H](F)S
Product: C/C(=C/CO)C(F)S.O
Barrier: 316 ± 3 kJ/mol

Reactant: C[C@@](O)(CCO)[C@@H](F)S
Product: CC(O)CCO.FC=S
Barrier: 336 ± 3 kJ/mol

Reactant: C[C@@](O)(CCO)[C@@H](F)S
Product: C[C@@H](F)[C@](O)(S)CCO
Barrier: 381 ± 3 kJ/mol

Reactant: C[C@@](O)(CCO)[C@@H](F)S
Product: C=O.CC(C)(O)C(F)S
Barrier: 393 ± 3 kJ/mol

Reactant: C[C@@](O)(CCO)[C@@H](F)S
Product: C.O=C(CCO)C(F)S
Barrier: 401 ± 3 kJ/mol